Computed reactions, easiest found (gas phase, electronic energies; products apart; closed-shell steps only; machine-learned potential)

C#CC(F)C[SiH2]N
→ C#CC=C.N[SiH2]F: barrier 32.8 ± 0.5 kcal/mol, energy change -27.1 ± 0.5 kcal/mol
→ C=C1[C@H](F)C[Si@H]1N: barrier 45.0 ± 0.5 kcal/mol, energy change -20.5 ± 0.5 kcal/mol
→ C#C/C=C/[SiH2]N.F: barrier 56.0 ± 0.5 kcal/mol, energy change +8.9 ± 0.5 kcal/mol  (loss of hydrogen fluoride)
→ C#C/C=C\[SiH2]N.F: barrier 58.7 ± 0.5 kcal/mol, energy change +9.7 ± 0.5 kcal/mol  (loss of hydrogen fluoride)
→ N[SiH2]CC=C=CF: barrier 64.0 ± 0.5 kcal/mol, energy change +0.9 ± 0.5 kcal/mol  ([1,3] shift of a group)
→ C=C=CF.C=[SiH]N: barrier 65.7 ± 0.5 kcal/mol, energy change +45.0 ± 0.5 kcal/mol
→ N[SiH2]/C=C1\CC1F: barrier 66.7 ± 0.5 kcal/mol, energy change +6.0 ± 0.5 kcal/mol
→ FC1C=CN[SiH2]C1: barrier 81.2 ± 0.5 kcal/mol, energy change -32.3 ± 0.5 kcal/mol
CCC#CC(C)(C)CF
→ CC/C(F)=C1/CC1(C)C: barrier 77.9 ± 0.6 kcal/mol, energy change +2.6 ± 0.6 kcal/mol
→ C=C(C)C#CCC.CF: barrier 84.9 ± 2.1 kcal/mol, energy change +24.8 ± 0.6 kcal/mol  (loss of fluoromethane)
→ CC(C)(C=C1CC1)CF: barrier 107.4 ± 0.7 kcal/mol, energy change +8.2 ± 0.6 kcal/mol
→ C#CCC.C=C(C)CF: barrier 108.4 ± 0.6 kcal/mol, energy change +28.1 ± 0.6 kcal/mol
S=C(Br)[Si@H]1C[C@@H]1NCCl
→ [S-]/C(Br)=[SiH]\C/C=[NH+]\CCl: barrier 12.9 ± 0.7 kcal/mol, energy change +7.5 ± 0.6 kcal/mol  (ring opening)
→ S=C1[C@@H](NCCl)C[Si@@H]1Br: barrier 20.8 ± 0.7 kcal/mol, energy change -43.7 ± 0.7 kcal/mol
→ C=N[C@H]1C[Si@@H]1C(=S)Br.Cl: barrier 29.9 ± 0.6 kcal/mol, energy change +17.6 ± 0.6 kcal/mol  (loss of hydrogen chloride)
→ Br.S=C=[Si]1CC1NCCl: barrier 45.1 ± 0.7 kcal/mol, energy change +31.9 ± 0.7 kcal/mol  (loss of hydrogen bromide)